Calculated reactions, lowest barriers found (gas phase, electronic energies; relative to the pair in contact; products in contact; machine-learned potential, ±0.03 eV)

reaction, reaction energy, barrier (eV)
C=C/C=C/c1ccc(C#N)cc1.[N-]=[N+]=[N-] >> C=C/C=C/[C@]12C=CC(C#N)=C[C@H]1[N-]N=N2  +1.39  1.66
C=C/C=C\CC.[N-]=[N+]=[N-] >> CC/C=C\C1CN=N[N-]1  +0.29  1.17
C=C/C=C\CC.[N-]=[N+]=[N-] >> C=CC(/C=C/C)[N-][NH+]=[N-]  +2.21  3.49
C=C/C=C\CC.[N-]=[N+]=[N-] >> C=C.C=CC=C.[N-]=[N+]=[N-]  +1.00  3.88
C#CC/C=C/C=C.[N-]=[N+]=[N-] >> C#C/C=C/[CH-]C=C.[N-]=[N+]=N  +0.78  0.87
C#CC/C=C/C=C.[N-]=[N+]=[N-] >> C#CC[C@H]1[N-]N=N[C@@H]1C=C  +0.05  1.10
C#CC/C=C/C=C.[N-]=[N+]=[N-] >> C#CC/C=C/C1C[N-]N=N1  +0.29  1.21
C#CC/C=C/C=C.[N-]=[N+]=[N-] >> C#CCN=[N+]=[N-].[CH-]=CC=C  +3.15  4.80